[R]CCl with cyclopentadiene (addition): calculated barriers against R (gas phase, no zero-point energy; relative to separate molecules; closed-shell steps only; lowest routes found; machine-learned potential)

R = trifluoromethoxy: C1=CCC=C1.FC(F)(F)OCCl → FC(F)(F)OC(Cl)C1CC=CC1

barrier, kcal/mol
C1=CCC=C1.CCl → ClCC1CC=CC1: 69.9 ± 2.1
C1=CCC=C1.CSCCl → CSC(Cl)C1CC=CC1: 78.5 ± 0.7
C1=CCC=C1.CP(C)CCl → CP(C)C(Cl)C1CC=CC1: 81.4 ± 0.8
C1=CCC=C1.FC(F)(F)OCCl → FC(F)(F)OC(Cl)C1CC=CC1: 83.3 ± 0.9
C1=CCC=C1.FCCCl → FCC(Cl)C1CC=CC1: 85.9 ± 0.7